Easiest reactions found, calculated (gas phase, no zero-point energy; relative to separate molecules; products apart, ions in contact; machine-learned potential)

# CN1OC1(O)C=O
* C/[N+]([O-])=C(/O)C=O, Ea = 183 ± 2 kJ/mol, reaction energy -50 ± 2 kJ/mol  (ring opening)
* C=NO/C(O)=C\O, Ea = 185 ± 2 kJ/mol, reaction energy 18 ± 2 kJ/mol
* C=NC(O)(O)C=O, Ea = 191 ± 2 kJ/mol, reaction energy -170 ± 2 kJ/mol
* CNOC(=O)C=O, Ea = 194 ± 2 kJ/mol, reaction energy -61 ± 2 kJ/mol
* CN(O)C(=O)C=O, Ea = 202 ± 2 kJ/mol, reaction energy -81 ± 2 kJ/mol

# N=C=C(N)C(F)=C=S
* N=C1C(=S)C(F)=C1N, Ea = 30 ± 2 kJ/mol, reaction energy -148 ± 2 kJ/mol  (ring closure (ring of 4))
* N#C/C(N)=C(/F)[C]S, Ea = 52 ± 2 kJ/mol, reaction energy -31 ± 2 kJ/mol  ([1,6] hydrogen shift)
* N=C(C#[NH+])/C(F)=C/[S-], Ea = 188 ± 9 kJ/mol, reaction energy 60 ± 9 kJ/mol  ([1,4] hydrogen shift)
* N=CC(=N)C(F)=C=S, Ea = 205 ± 3 kJ/mol, reaction energy -79 ± 3 kJ/mol  ([1,3] hydrogen shift)
* N#C/C(N)=C(\F)C=S, Ea = 238 ± 3 kJ/mol, reaction energy -192 ± 2 kJ/mol  ([1,5] hydrogen shift)
* N=CC1=C(F)C(=S)N1, Ea = 240 ± 2 kJ/mol, reaction energy -38 ± 2 kJ/mol

# CC(=N)CSF.CC(Cl)c1nc(=O)oo1
* C/C(CSF)=N/[C@]1(O)N=C([C@@H](C)Cl)OO1, Ea = 159 ± 4 kJ/mol, reaction energy -2 ± 4 kJ/mol  (addition)

# CCC(=C=O)C1(C)OC[SiH2]1
* CC/C(C=O)=C(\C)[SiH2]C=O, Ea = 169 ± 3 kJ/mol, reaction energy -86 ± 3 kJ/mol
* CCC1=C(C)[SiH2]OCC1=O, Ea = 170 ± 3 kJ/mol, reaction energy -268 ± 3 kJ/mol
* CC[C@H]1C(=O)[Si@H]2CO[C@@]12C, Ea = 201 ± 3 kJ/mol, reaction energy -13 ± 3 kJ/mol

# BC(O)=C=NC.NCN(O)CF
* B/C(O)=C(\NC)ON(CN)CF, Ea = 168 ± 4 kJ/mol, reaction energy -102 ± 4 kJ/mol  (addition)

# CCC(C)(C)OC(NC)NP
* C/N=C\NP.CCC(C)(C)O, Ea = 161 ± 3 kJ/mol, reaction energy 55 ± 3 kJ/mol
* CCC(C)(C)O/C=N/P.CN, Ea = 203 ± 3 kJ/mol, reaction energy 50 ± 3 kJ/mol  (loss of methylamine)
* CCC(C)(C)NC.O=CNP, Ea = 310 ± 3 kJ/mol, reaction energy -11 ± 3 kJ/mol
* CCC(C)(C)OC(=N)NC.P, Ea = 342 ± 3 kJ/mol, reaction energy 25 ± 3 kJ/mol

# [O-]C(F)(F)CCCl
* F.[O-]/C(F)=C\CCl, Ea = 56 ± 2 kJ/mol, reaction energy -4 ± 2 kJ/mol  (loss of hydrogen fluoride)
* O=C(F)CCF.[Cl-], Ea = 79 ± 2 kJ/mol, reaction energy -56 ± 2 kJ/mol  (loss of chloride)
* C=C.O=C(F)F.[Cl-], Ea = 194 ± 2 kJ/mol, reaction energy 55 ± 2 kJ/mol

# B1SC2=NCC=C12
* B1SC2=C1CC=N2, Ea = 143 ± 2 kJ/mol, reaction energy 48 ± 2 kJ/mol  ([1,5] hydrogen shift)
* B1SC2=C1C=CN2, Ea = 184 ± 2 kJ/mol, reaction energy -20 ± 2 kJ/mol  ([1,5] hydrogen shift)

# C=NC1(Cl)CNCC1=N
* C/N=C(\Cl)CNCC#N, Ea = 152 ± 3 kJ/mol, reaction energy -22 ± 3 kJ/mol
* C=NC1=CNCC1=N.Cl, Ea = 170 ± 3 kJ/mol, reaction energy 35 ± 3 kJ/mol  (loss of hydrogen chloride)
* ClC12CNC=C1NCN2, Ea = 266 ± 3 kJ/mol, reaction energy -8 ± 3 kJ/mol
* C=NC1(Cl)CNC=C1N, Ea = 328 ± 3 kJ/mol, reaction energy 6 ± 3 kJ/mol  ([1,3] hydrogen shift)
* ClC12CNCC1=NCN2, Ea = 341 ± 3 kJ/mol, reaction energy -28 ± 3 kJ/mol
* C=N[C@]1(Cl)CN2C[C@]21N, Ea = 359 ± 3 kJ/mol, reaction energy 120 ± 3 kJ/mol
* C=NC(Cl)CNCC#N, Ea = 366 ± 3 kJ/mol, reaction energy 4 ± 3 kJ/mol

# CN.O=C=O
* CNC(=O)O, Ea = 158 ± 1 kJ/mol, reaction energy -23 ± 1 kJ/mol  (addition)
* NCOC=O, Ea = 304 ± 1 kJ/mol, reaction energy 48 ± 1 kJ/mol  (addition)
* COC(N)=O, Ea = 333 ± 2 kJ/mol, reaction energy -2 ± 1 kJ/mol
* NCC(=O)O, Ea = 339 ± 2 kJ/mol, reaction energy 13 ± 1 kJ/mol  (addition)

# CCCCCB(C)C
* C=CCCC.CBC, Ea = 135 ± 2 kJ/mol, reaction energy 136 ± 2 kJ/mol
* C=C.CCCB(C)C, Ea = 408 ± 9 kJ/mol, reaction energy 106 ± 2 kJ/mol  (loss of ethylene)

# C=C(C)/C=C/Br.C=CPC(=O)Cl
* CC(C)(/C=C/Br)C/C=P/C(=O)Cl, Ea = 91 ± 4 kJ/mol, reaction energy -95 ± 4 kJ/mol  (addition)
* CC1=C[C@H](Br)[C@H](PC(=O)Cl)CC1, Ea = 106 ± 4 kJ/mol, reaction energy -209 ± 4 kJ/mol  ([4+2] cycloaddition)
* C=CPC(O)(Cl)CC(=C)/C=C/Br, Ea = 145 ± 4 kJ/mol, reaction energy -21 ± 4 kJ/mol  (addition)